Computed reactions and their energies (gas phase, no zero-point energy; products apart; closed-shell steps only; ±0.6 kcal/mol)

From CN1C(CF)=CC1N

| product | reaction energy (kcal/mol) | kind |
|---|---|---|
| C/N=C(/C=C/N)CF | -17.4 | ring opening |

From CCOC(O)(CC)OC

| product | reaction energy (kcal/mol) | kind |
|---|---|---|
| CCC(=O)OC.CCO | -0.7 | loss of ethanol |
| CCOC(=O)CC.CO | -0.5 | loss of methanol |
| C/C=C(/OC)OCC.O | +24.3 | loss of water |
| C=C.CCC(O)(O)OC | +17.6 | loss of ethylene |
| CCC(=O)O.CCOC | -1.6 |  |
| CC.CCOC(=O)OC | -6.0 | loss of ethane |

From C1=C2CSP(C2)NC1

| product | reaction energy (kcal/mol) | kind |
|---|---|---|
| C=CC(=C)CSP=N | +15.6 |  |
| SCC1=CCN=PC1 | +17.4 |  |
| C=C1CCN=PSC1 | +5.3 |  |
| NC/C=C1\C=PSC1 | +7.0 |  |

From C=COC(C)(Br)OC

| product | reaction energy (kcal/mol) | kind |
|---|---|---|
| Br.C=COC(=C)OC | +23.7 | loss of hydrogen bromide |
| C=CBr.COC(C)=O | -7.2 |  |
| C=COC(C)=O.CBr | -10.3 | loss of bromomethane |
| C=C(Br)OC.C=CO | +24.2 |  |
| CC(=O)Br.CCC=O | -16.6 |  |

From O/C=N/CCNCO

| product | reaction energy (kcal/mol) | kind |
|---|---|---|
| O=CNCCNCO | -12.0 | [1,3] hydrogen shift |
| C=O.NCC/N=C/O | +17.6 | loss of formaldehyde |
| C=NCC/N=C/O.O | +10.7 | loss of water |
| C=NCO.C=NCO | +37.1 |  |
| C/N=C/O.C=NCO | +22.9 |  |

From C=C[SiH2]C1=NOCNS1

| product | reaction energy (kcal/mol) | kind |
|---|---|---|
| C=C[SiH2]C(=S)N=O.C=N | +43.1 | retro-[4+2] cycloaddition |
| C=C/[SiH]=C1\NOCNS1 | +28.6 | [1,3] hydrogen shift |
| C=C[SiH2]/C(=N/O)SN=C | +3.4 |  |
| C=C[SiH2]C(N=O)SN=C | +25.0 |  |